Isomers by computed energy, kJ/mol (gas phase, electronic energies; best shapes found; from a machine-learned potential)

isomer,energy
O=CC1CCCC1=O,0
C=CCC(=O)/C=C\O,62 ± 1
C=CC/C(O)=C/C=O,63 ± 1
C=CCC1=CC(O)O1,197 ± 1

isomer,energy
CC(=O)/C=C(\O)B(O)O,0
C/C(O)=C/C(=O)B(O)O,9 ± 3
CC(O)=C=C(O)B(O)O,147 ± 3

isomer,energy
NOC(CF)NBC(=O)CN=S,0
NO/C(=C\F)NBC(O)CN=S,63 ± 9
NOC1C(F)[NH+]1[BH2-]C(=O)/C=N\S,109 ± 9
NOC1C(F)[NH+]1[BH2-]C(=O)CN=S,167 ± 9

isomer,energy
C[C@@H]1C[C@](C)(F)N[C@H]1CO,0
CC[C@@]1(CO)C[C@](C)(F)N1,78 ± 3
C/C=C(\CO)NC(C)(C)F,82 ± 3

isomer,energy
Fc1ccc(C2=CCC=C2)cc1,0
Fc1ccc(C2C=CC=C2)cc1,19 ± 4
Fc1ccc(/C=C2\C=CC2)cc1,121 ± 4
Fc1ccc([C@H]2[C@@H]3C=C[C@@H]32)cc1,208 ± 4
Fc1ccc(CC2=CC=C2)cc1,278 ± 4

isomer,energy
CS(=O)C(=O)/C=C(\O)CB(O)O,0
CS(=O)/C(O)=C/C(=O)CB(O)O,7 ± 4
CS(=O)C(O)C1OB(O)CC1=O,48 ± 4
C[S+](O)C(=O)/C=C(\O)C=[B-](O)O,78 ± 4

isomer,energy
CNC/C(O)=N/N,0
C[NH2+]/N=C(\[O-])CN,16 ± 2
CO/C(CN)=N\N,38 ± 2
CO/C(=C\N)NN,89 ± 2

isomer,energy
C/C(O)=C/C(=O)C(C)(C)C,0
CC(=O)/C=C(\O)C(C)(C)C,0
CC(O)=C=C(O)C(C)(C)C,156 ± 2

isomer,energy
C/C=C1/CCCC1B(C)C,0
CC=C=C(CCC)B(C)C,88 ± 3
CCC1=CCC1CB(C)C,93 ± 3
CC=C=CCCCB(C)C,113 ± 3

isomer,energy
O=C(F)OCCF,0
FC1(F)OCCO1,12 ± 2
O=CCOC(F)F,70 ± 2